Reactions found by calculation (electronic energies, gas phase; reactants and products apart; closed-shell steps only; from a machine-learned potential)

CC(=O)C(/C=C\[SH:2])=[CH:1]/C>>CC(=O)/C(=C/C=[S:2])[CH2:1]C
broken S2–H3; formed C1–H3
activation energy 25.1 ± 0.6 kcal/mol   ΔE -2.5 ± 0.6 kcal/mol

C/C=C(\[CH:1]=C/[SH:2])[C:3](C)=[O:4]>>C/C=C1\[C@@H:1](C=[S:2])[C@@:3]1(C)[OH:4]
broken S2–H5; formed C1–C3, O4–H5
activation energy 30.3 ± 0.6 kcal/mol   ΔE 29.3 ± 0.6 kcal/mol

C/C=C(\C=C/[SH:1])[C:2](C)=[O:3]>>C/C=C1\C=C[S:1][C:2]1(C)[OH:3]
broken S1–H4; formed S1–C2, O3–H4
activation energy 39.8 ± 0.7 kcal/mol   ΔE -8.4 ± 0.6 kcal/mol

CC(=O)C(/C=[CH:2]\S)=C/[CH3:1]>>CC(=O)/C(C=[CH2:1])=C/[CH2:2]S
broken C1–H3; formed C2–H3
activation energy 42.0 ± 0.7 kcal/mol   ΔE 5.0 ± 0.6 kcal/mol

CC(=O)C(/C=[CH:2]\S)=[CH:1]/C>>CC(=O)C1=C[C@@H:2](S)[C@@H:1]1C
formed C1–C2
activation energy 51.9 ± 0.6 kcal/mol   ΔE 8.8 ± 0.6 kcal/mol

C/C=C(C(C)=O)\[CH:1]=C/[SH:2]>>C/C=C(/C(C)=O)[CH2:1]C=[S:2]
broken S2–H3; formed C1–H3
activation energy 61.2 ± 0.6 kcal/mol   ΔE -0.2 ± 0.6 kcal/mol


C[C@]1(O)[O:1][C@:2]1(Cl)[CH3:3]>>CC(O)([OH:1])[C:2](Cl)=[CH2:3]
broken O1–C2, C3–H4; formed O1–H4
activation energy 63.9 ± 0.5 kcal/mol   ΔE -5.0 ± 0.5 kcal/mol

C[C@@]1(Cl)O[C@:2]1([CH3:1])[OH:3]>>CC1(Cl)O[C:2]1=[O:3].[CH4:1]
broken C1–C2, O3–H4; formed C1–H4
activation energy 95.5 ± 0.5 kcal/mol   ΔE 16.9 ± 0.5 kcal/mol


C=C(C#CC)C([NH2:1])=[O:2]>>C=C(C#CC)C(=[NH:1])[OH:2]
broken N1–H3; formed O2–H3
activation energy 46.5 ± 0.6 kcal/mol   ΔE 11.7 ± 0.6 kcal/mol

C=[C:1](C#[C:2]C)[C:3](=O)[NH2:4]>>C=[C:1]=C=[CH:2]C.O=[C:3]=[NH:4]
broken C1–C3, N4–H5; formed C2–H5
activation energy 68.5 ± 0.6 kcal/mol   ΔE 29.9 ± 0.6 kcal/mol

CC#C[C:2](C(=O)[NH2:3])=[CH2:1]>>CC#C[C:2]1([CH3:1])C(=O)[NH:3]1
broken N3–H4; formed C1–H4, C2–N3
activation energy 73.0 ± 0.6 kcal/mol   ΔE 35.5 ± 0.6 kcal/mol

C[C:3]#[C:2]C(C(N)=[O:4])=[CH2:1]>>C[C:3]1=[C:2]2C(=C(N)[O:4]1)[CH2:1]2
formed C1–C2, C3–O4
activation energy 80.7 ± 0.6 kcal/mol   ΔE 55.5 ± 0.6 kcal/mol

C=[C:1](C#CC)[C:2](=O)[NH2:3]>>C=[CH:1]C#CC.O=[C:2]=[NH:3]
broken C1–C2, N3–H4; formed C1–H4
activation energy 82.9 ± 0.6 kcal/mol   ΔE 19.3 ± 0.6 kcal/mol


C[C@@H]1[C@@]2(CO2)[NH:3]1.OC(F)C=[C:2]=[O:1]>>C[C@@H]1[C@@]2(CO2)[N:3]1/[C:2](=C/[C@H](O)F)[OH:1]
broken N3–H4; formed O1–H4, C2–N3
activation energy 22.1 ± 0.8 kcal/mol   ΔE -20.7 ± 0.8 kcal/mol


C[NH:3]CF.S=NC1=[C:1]2C[CH:2]12>>C[NH+:3](CF)[C:1]1=C(N=S)[CH-:2]C1
broken C1–C2; formed C1–N3
activation energy 0.1 ± 2.1 kcal/mol   ΔE -19.9 ± 2.1 kcal/mol


NC(=[CH2:1])[PH:2][CH:3]=O>>NC([CH3:1])=[PH:2].[O+]#[C-:3]
broken P2–C3, C3–H4; formed C1–H4
activation energy 32.8 ± 0.6 kcal/mol   ΔE -7.6 ± 0.4 kcal/mol

NC(=[CH2:1])[PH:2][CH:3]=O>>NC([CH2:1][CH:3]=O)=[PH:2]
broken P2–C3; formed C1–C3
activation energy 35.5 ± 0.4 kcal/mol   ΔE -7.3 ± 0.4 kcal/mol

C=C(N)[PH:1]C=[O:2]>>C=C(N)/[P:1]=C/[OH:2]
broken P1–H3; formed O2–H3
activation energy 49.2 ± 0.4 kcal/mol   ΔE 5.1 ± 0.4 kcal/mol

NC(=[CH2:1])[PH:2]C=O>>N/C([CH3:1])=[P:2]\C=O
broken P2–H3; formed C1–H3
activation energy 50.1 ± 0.4 kcal/mol   ΔE -15.3 ± 0.4 kcal/mol

C=C(N)[PH:1][CH:2]=[O:3]>>C=C(N)[P:1]1[CH2:2][O:3]1
broken P1–H4; formed P1–O3, C2–H4
activation energy 59.7 ± 2.0 kcal/mol   ΔE -2.0 ± 0.4 kcal/mol


C[CH:1]=C=[N:2][CH:3](/C=C\N)[NH2:4]>>C[CH2:1]C#[N:2].N/C=C\[CH:3]=[NH:4]
broken N2–C3, N4–H5; formed C1–H5
activation energy 14.9 ± 0.6 kcal/mol   ΔE -18.7 ± 0.6 kcal/mol

C[CH:1]=C=[N:2][CH:3](N)/C=[CH:4]\N>>C[C@H:1](C#[N:2])[C@H:4](N)/C=[CH:3]/N
broken N2–C3; formed C1–C4
activation energy 17.2 ± 0.6 kcal/mol   ΔE -27.9 ± 0.6 kcal/mol

CC=C=[N:1][CH:2](/C=C\N)[NH2:3]>>CC=C=[NH:1].N/C=C\[CH:2]=[NH:3]
broken N1–C2, N3–H4; formed N1–H4
activation energy 35.8 ± 2.1 kcal/mol   ΔE 8.8 ± 0.6 kcal/mol


CN(C)[CH:2]([CH3:1])[S:3]N=[O:4]>>CN(C)[CH:2]=[CH2:1].N(=[S:3])[OH:4]
broken C1–H5, C2–S3; formed O4–H5
activation energy 34.3 ± 0.6 kcal/mol   ΔE 27.5 ± 0.6 kcal/mol

C[N:3](C)[CH:2](SN=O)[CH3:1]>>C[NH:3]C.O=NS[CH:2]=[CH2:1]
broken C1–H4, C2–N3; formed N3–H4
activation energy 68.6 ± 0.6 kcal/mol   ΔE 24.9 ± 0.6 kcal/mol